Computed reactions and their energies (gas phase, electronic energies; products apart; ±0.018 eV)

**C=C1COC1Cl**
* ClCC1=COC1, reaction energy 0.19 eV  ([1,3] shift of a group)
* C=C=CCl.C=O, reaction energy 1.08 eV  (retro-[2+2] cycloaddition)
* C=C(C=O)CCl, reaction energy -1.03 eV